Loss of acetaldehyde, calculated (gas phase, electronic energies; products apart; closed-shell steps only)

barrier, reaction energy in eV
C[C@@H](O)[C@@H](N)CF | CC=O.NCCF | 4.18 ± 0.02 | +0.76 ± 0.02
CC(O)N(N)C#CON | CC=O.NNC#CON | 2.20 ± 0.03 | +0.71 ± 0.03
CC(O)N(N)C#CON | CC=O.NN=C=CON | 1.43 ± 0.03 | -0.17 ± 0.03
CNC(O)=C=NC(C)O | CC=O.CNC(O)C#N | 1.06 ± 0.03 | -0.63 ± 0.03
C=CC(O)OCC | C/C=C\O.CC=O | 2.15 ± 0.01 | +0.32 ± 0.01
C=CC(=C=N)C(C)O | C=CC#CN.CC=O | 1.91 ± 0.02 | +1.18 ± 0.02